[R]C=CC#N with nitrone ([3+2] cycloaddition): calculated barriers against R (gas phase, no zero-point energy; relative to separate molecules; lowest routes found; ±0.7 kcal/mol)

R = chloromethyl: C=[N+](C)[O-].N#C/C=C/CCl → CN1CN=C(/C=C/CCl)O1

R,barrier / kcal/mol,reaction energy / kcal/mol
bromo,12,-26
cyanomethyl,12,-25
mercapto,12,-25
chloromethyl,13,-25
4-fluorophenyl,13,-25
H,13,-25
trimethylsilyl,14,-25
methoxymethyl,17,-24